Loss of ethanol: 6 computed examples (electronic energies, gas phase; products apart; closed-shell steps only; from a machine-learned potential, ±2 kJ/mol)

reaction energy, barrier in kJ/mol
CCO[C@H](N)[C@H](C)F | CC(F)C=N.CCO | 76 | 244
CCO/C(N)=C(/C)CN | CC(=C=N)CN.CCO | 103 | 248
CCO[C@H](N)[C@H](C)F | C/C(F)=C/N.CCO | 76 | 264
CC#CC(C)(CBr)OCC | CC#C/C(C)=C/Br.CCO | 63 | 284
C[C@H](O)[C@]1(S)CCO1 | CCO.S=C1CCO1 | 58 | 329
C[C@H](O)[C@@H]1C=C1P | CCO.P=C1C=C1 | 107 | 345